Computed reactions, easiest found (electronic energies, gas phase; relative to separate molecules; from a machine-learned potential, ±0.9 kcal/mol)

**C/C(S)=C(\O)S.N=C(Cl)OCBr**

| product | barrier (kcal/mol) | reaction energy (kcal/mol) | kind |
|---|---|---|---|
| CC(=S)[C@@](O)(S)[C@](N)(Cl)OCBr | 19.1 | -13.2 | addition |
| C[C@@](S)(C(O)=S)[C@@](N)(Cl)OCBr | 20.2 | -19.9 | addition |